Loss of hydrogen bromide, calculated barrier and reaction energy (gas phase, electronic energies; products apart; closed-shell steps only; from a machine-learned potential)

(barrier, reaction energy; kJ/mol)
C=C1C[C@H](C)[C@@H](Br)C1=C=S | Br.C=C1CC(C)=CC1=C=S | 173 ± 3 | 66 ± 3
NNC(S)(Cl)Br | Br.NNC(=S)Cl | 66 ± 2 | -10 ± 2
C[C@](S)(Br)[C@@H](O)F | Br.C=C(S)C(O)F | 165 ± 2 | 91 ± 2
NC[C@H](O)C[C@@H](CO)CBr | Br.C=C(CO)CC(O)CN | 252 ± 3 | 95 ± 3
BrC1=NPNNC1 | Br.C1C2=NPNN12 | 259 ± 2 | 257 ± 2
C[C@H]([C@@H](S)CC=O)C(C)(C)Br | Br.C=C(C)[C@H](C)[C@@H](S)CC=O | 193 ± 3 | 78 ± 3
C[C@](S)(Br)[C@@H](O)F | Br.CC(=S)C(O)F | 188 ± 2 | 71 ± 2
C[C@H](N)[C@@H](Br)NO | Br.C/C(N)=C\NO | 130 ± 2 | 96 ± 2
BrCC1C=CS1 | Br.C=C1C=CS1 | 266 ± 2 | 87 ± 2
C/N=C1\[C@H](C)[C@H]1Br | Br.C=NC1=CC1C | 288 ± 2 | 134 ± 2
CC(N)(Cl)Br | Br.C=C(N)Cl | 318 ± 1 | 82 ± 2
BrC1=NPNNC1 | Br.C1=CNNPN=1 | 205 ± 2 | 208 ± 2